Lowest calculated barriers found (electronic energies, gas phase; relative to separate molecules; machine-learned potential)

Reactant: NCCCCF.O=CC1=CNC1
Product: N[C@@H](CCCF)[C@H]1NC/C1=C/O
Barrier: 48 ± 1 kcal/mol
Reaction energy: -18 ± 1 kcal/mol

Reactant: C=N[C@@]12CC[C@]1(C)C2
Product: C=C1CC/C(=N\C)C1
Barrier: 36 ± 1 kcal/mol
Reaction energy: -27 ± 1 kcal/mol

Reactant: C=N[C@@]12CC[C@]1(C)C2
Product: C=NC(=C)CC(=C)C
Barrier: 58 ± 2 kcal/mol
Reaction energy: -10 ± 1 kcal/mol